Computed reactions, easiest found (gas phase, no zero-point energy; products apart, ions in contact; closed-shell steps only)

Start: C=C(N)C(O)[SiH2]O
→ CC(=[NH2+])C(O)[SiH2][O-]: Ea = 24.7 ± 0.5 kcal/mol; reaction energy 14.1 ± 0.5 kcal/mol  ([1,5] hydrogen shift)
→ C=C(N)C[SiH](O)O: Ea = 53.0 ± 0.5 kcal/mol; reaction energy -52.1 ± 0.5 kcal/mol
→ C=C(N)C=O.[H][H].[OH+]=[SiH-]: Ea = 73.5 ± 0.5 kcal/mol; reaction energy 64.4 ± 0.5 kcal/mol
→ C=C(N)C(=O)[SiH2]O.[H][H]: Ea = 89.3 ± 0.5 kcal/mol; reaction energy 22.3 ± 0.5 kcal/mol  (loss of hydrogen)

Start: C=CC(CCO)C/N=C/C
→ C=NC(C)C/C=C/CCO: Ea = 45.0 ± 0.7 kcal/mol; reaction energy 2.9 ± 0.7 kcal/mol  ([3,3] sigmatropic shift)
→ C/C=N/C[C@H]1CCO[C@H]1C: Ea = 54.3 ± 0.7 kcal/mol; reaction energy -12.2 ± 0.7 kcal/mol
→ C/C=N/C[C@H]1CCO[C@@H]1C: Ea = 54.9 ± 0.7 kcal/mol; reaction energy -13.0 ± 0.7 kcal/mol
→ CC1CC=C(CCO)CN1: Ea = 55.6 ± 0.7 kcal/mol; reaction energy -15.5 ± 0.7 kcal/mol
→ CC1=NC[C@H](CCO)[C@H]1C: Ea = 69.8 ± 2.1 kcal/mol; reaction energy -23.9 ± 0.7 kcal/mol
→ C=CC(C=C)C/N=C/C.O: Ea = 73.2 ± 0.7 kcal/mol; reaction energy 12.6 ± 0.7 kcal/mol  (loss of water)

Start: C=N/C(O)=C(/O)C(=C)C
→ CC1=C(O)C(O)=NCC1: Ea = 20.4 ± 0.6 kcal/mol; reaction energy -30.4 ± 0.6 kcal/mol  (ring closure (ring of 6))

Start: CCOC(N)C1=C(O)C1
→ CCO.N/C=C1/CC1=O: Ea = 28.1 ± 0.6 kcal/mol; reaction energy -0.1 ± 0.6 kcal/mol  (loss of ethanol)
→ CCOC(N)C(C)=C=O: Ea = 58.0 ± 0.7 kcal/mol; reaction energy -41.7 ± 0.6 kcal/mol
→ CCO.N/C=C1C=C\1O: Ea = 62.5 ± 0.6 kcal/mol; reaction energy 24.7 ± 0.6 kcal/mol  (loss of ethanol)
→ CCO[C@H](N)[C@H]1CC1=O: Ea = 70.3 ± 0.6 kcal/mol; reaction energy -22.4 ± 0.6 kcal/mol
→ C=C=C(O)C(N)OCC: Ea = 73.8 ± 2.1 kcal/mol; reaction energy -19.7 ± 0.6 kcal/mol

Start: CC#C/C(C)=C(\N)[O-]
→ CC#CC(C)C(=N)[O-]: Ea = 46.1 ± 0.6 kcal/mol; reaction energy -0.7 ± 0.6 kcal/mol  ([1,3] hydrogen shift)

Start: C#C[C@H](CO)[C@H]1CN=N1
→ C#CC(C=C)CO.N#N: Ea = 36.1 ± 2.1 kcal/mol; reaction energy -56.3 ± 0.6 kcal/mol  (retro-[2+2] cycloaddition)
→ C#CC(/C=N/N=C)CO: Ea = 36.2 ± 0.6 kcal/mol; reaction energy -11.5 ± 0.6 kcal/mol  (ring opening)
→ OCC=C=CN1CC=N1: Ea = 38.7 ± 0.6 kcal/mol; reaction energy 4.3 ± 0.6 kcal/mol  ([3,3] sigmatropic shift)
→ C#CC(/C=N\N=C)CO: Ea = 40.5 ± 0.6 kcal/mol; reaction energy -8.6 ± 0.6 kcal/mol  (ring opening)
→ C=C=CC1CN=N1.C=O: Ea = 47.2 ± 0.6 kcal/mol; reaction energy 19.4 ± 0.6 kcal/mol  (loss of formaldehyde)
→ OC[C@H]1C=CN2N=C[C@H]12: Ea = 85.1 ± 0.8 kcal/mol; reaction energy -26.1 ± 0.6 kcal/mol

Start: OC1(O)CC(CF)CN1
→ NCC(CF)CC(=O)O: Ea = 32.0 ± 0.6 kcal/mol; reaction energy -7.9 ± 0.6 kcal/mol
→ O.O=C1CC(CF)CN1: Ea = 35.0 ± 0.6 kcal/mol; reaction energy -5.8 ± 0.6 kcal/mol  (loss of water)
→ C=C1CNC(O)(O)C1.F: Ea = 65.5 ± 0.6 kcal/mol; reaction energy 13.2 ± 0.6 kcal/mol  (loss of hydrogen fluoride)
→ CC(CF)CNC(=O)O: Ea = 68.0 ± 0.6 kcal/mol; reaction energy -17.9 ± 0.6 kcal/mol
→ CF.OC1(O)C=CCN1: Ea = 94.4 ± 0.6 kcal/mol; reaction energy 26.9 ± 0.6 kcal/mol  (loss of fluoromethane)

Start: CC(C)N(O)C(Br)CN
→ CC(C)/N=C(\Br)CN.O: Ea = 67.2 ± 0.6 kcal/mol; reaction energy -22.1 ± 0.6 kcal/mol  (loss of water)
→ CC(C)=NC(Br)CN.O: Ea = 69.2 ± 0.7 kcal/mol; reaction energy -22.6 ± 0.6 kcal/mol  (loss of water)
→ CC(C)/N=C(/Br)CN.O: Ea = 72.2 ± 0.6 kcal/mol; reaction energy -17.5 ± 0.6 kcal/mol  (loss of water)
→ CC(C)[NH+](O)/C=C/N.[Br-]: Ea = 80.8 ± 0.6 kcal/mol; reaction energy 26.2 ± 0.7 kcal/mol  (loss of bromide)
→ C/C=N/C(Br)CN.CO: Ea = 100.6 ± 2.1 kcal/mol; reaction energy -6.8 ± 0.6 kcal/mol  (loss of methanol)
→ CC(C)N=O.NCCBr: Ea = 114.8 ± 0.6 kcal/mol; reaction energy 27.4 ± 0.6 kcal/mol